Calculated reaction energies (gas phase, no zero-point energy; products apart; machine-learned potential)

reaction, reaction energy (kcal/mol)
C=CCSN(C)/C=N/N>>C/N=C/NN.C=CC=S,9.3 ± 0.6
C=CCSN(C)/C=N/N>>C=CCSN(C)/[C-]=N/[NH3+],47.5 ± 0.6
C[C@@](N)(Cl)[C@@](N)(F)[C@H](N)SN>>CC(=N)[C@@](N)(F)[C@H](N)SN.Cl,14.1 ± 0.8
C[C@@](N)(Cl)[C@@](N)(F)[C@H](N)SN>>C[C@@](N)(Cl)[C@@](N)(F)C=N.NS,22.7 ± 0.8
Br[C@H]1[C@H]2C[C@@H]12>>C=C/C=C/Br,-24.1 ± 0.3